Easiest reactions found, calculated (gas phase, electronic energies; from a machine-learned potential)

**CCC1NC1=S**
→ CCC1SC1=N: barrier 111 ± 2 kJ/mol; ΔE -60 ± 2 kJ/mol
→ CCCN=C=S: barrier 176 ± 2 kJ/mol; ΔE -141 ± 2 kJ/mol
→ CCC1N=C1S: barrier 232 ± 2 kJ/mol; ΔE 15 ± 2 kJ/mol
→ CCC(=N)C=S: barrier 262 ± 9 kJ/mol; ΔE -73 ± 2 kJ/mol
→ CCC(=S)C=N: barrier 288 ± 2 kJ/mol; ΔE -78 ± 2 kJ/mol